Isomers, calculated energies in kJ/mol (gas phase, electronic energies; best shapes found; from a machine-learned potential, ±3 kJ/mol)

O=C(F)OCC1CS1 < F[C@]12OC[C@H](CS1)O2 < FC(=S)OC1COC1
0, 43, 147

CC/C(F)=N\C(=S)CCS < CCC1(F)N=C(CCS)S1 < CC[C@H](F)/N=C1/S[C@@H]1CS
0, 15, 64

C=N/C(=C/N)OB(C)C < C=NC(=O)C(N)B(C)C < C/N=C1/O[B-](C)(C)C1=[NH2+]
0, 101, 121

CCP(OC(N)=O)/C(F)=N/O < CCP(ONC=O)/C(F)=N/O < CCP(OC1NO1)/C(F)=N/O < CCP(O/C=[NH+]/[O-])/C(F)=N/O
0, 246, 333, 338